[R]COC(=O)OC with cyanide (addition): computed barriers against R (gas phase, electronic energies; relative to the pair in contact; lowest routes found; machine-learned potential, ±0.03 eV)

R = dimethylamino: COC(=O)OCN(C)C.[C-]#N → COC([O-])(C#N)OCN(C)C

| R | barrier (eV) | reaction energy (eV) |
|---|---|---|
| cyanomethyl | 0.28 | -0.05 |
| fluoromethyl | 0.29 | 0.02 |
| trifluoromethoxy | 0.29 | -0.06 |
| chloromethyl | 0.32 | 0.10 |
| silyl | 0.32 | 0.10 |
| trifluoromethyl | 0.33 | 0.06 |
| methoxycarbonyl | 0.33 | 0.09 |
| H | 0.36 | 0.19 |
| 4-pyridyl | 0.40 | 0.11 |
| methylthio | 0.44 | 0.26 |
| isopropyl | 0.45 | 0.27 |
| ethyl | 0.46 | 0.26 |
| difluoromethyl | 0.46 | 0.15 |
| allyl | 0.48 | 0.27 |
| dimethylamino | 0.58 | 0.31 |
| amino | 0.74 | 0.33 |